Loss of hydrogen chloride: 6 computed examples (electronic energies, gas phase; relative to the pair in contact; products in contact; closed-shell steps only; ±0.5 kcal/mol)

reaction energy, barrier in kcal/mol
N#C/C=C/Cl.[Br-] → C#CC#N.Cl.[Br-]: +11.5, 46.6
N#C/C=C\CN.[Cl-] → C#CCN.Cl.[C-]#N: +64.7, 80.2
CC#C/C=C\C#N.[Cl-] → C#CC#CC.Cl.[C-]#N: +60.9, 75.2
C/C=C\C#N.[Cl-] → C#CC.Cl.[C-]#N: +64.2, 75.0
C=CC/C=C\C#N.[Cl-] → C#CCC=C.Cl.[C-]#N: +65.6, 76.7
N#C/C=C\CF.[Cl-] → C#CCF.Cl.[C-]#N: +64.0, 78.7